Computed reactions and their energies (gas phase, electronic energies; products apart; machine-learned potential, ±0.8 kcal/mol)

**BC(=C)NC[OH+][B-]1(C)SC1N=O**
→ BC(=C)NCO.CB1ON=CS1: reaction energy -49.4 kcal/mol